Computed reactions, easiest found (electronic energies, gas phase; products apart; closed-shell steps only; machine-learned potential, ±0.5 kcal/mol)

COC/C=N\CC(C)=O

| product | reaction energy (kcal/mol) | barrier (kcal/mol) |
|---|---|---|
| COC[C@@H]1N=C[C@@H](C)O1 | -6 | 56 |

---

F/C=N/CF

| product | reaction energy (kcal/mol) | barrier (kcal/mol) |
|---|---|---|
| C=NC(F)F | +1 | 62 |
| F.[CH2-][N+]#CF | +53 | 62 |
| FC/C=N/F | +43 | 117 |